Computed barriers for different R in [R]C1CS1 with methylenetrimethylphosphorane (gas phase, no zero-point energy; relative to separate molecules; lowest routes found; machine-learned potential, ±0.8 kcal/mol)

R = difluoromethyl: C=P(C)(C)C.FC(F)C1CS1 → CP1(C)(C)CCC(C(F)F)S1

R,barrier / kcal/mol,reaction energy / kcal/mol
oxiranyl,38.5,-40.1
methyl,40.4,-37.5
hydroxymethyl,34.8,-40.1
allyl,40.7,-37.8
difluoromethyl,35.7,-40.4